Loss of hydrogen sulfide, calculated barrier and reaction energy (gas phase, electronic energies; products apart; closed-shell steps only; from a machine-learned potential)

barrier, reaction energy in kcal/mol
NC(Br)(OCS)C(S)S | NC(Br)(C=S)OCS.S | 48 ± 1 | 19 ± 1
COC/C(CS)=C(\C)S | C=C(COC)C(C)=S.S | 34 ± 1 | 15 ± 1
CC[C@H](C=O)[C@H](C)S | C=CC(C=O)CC.S | 69 ± 1 | 21 ± 1
SC1C=C(Br)CC1 | BrC1=CC=CC1.S | 60 ± 2 | 18 ± 1
CCC1(C)CCCN1S | CCC1(C)CCC=N1.S | 61 ± 2 | 1 ± 1
BCCC(C)S | BCCC=C.S | 67 ± 1 | 22 ± 1